Isomers by computed energy, kJ/mol (gas phase, electronic energies; best shapes found; from a machine-learned potential, ±3 kJ/mol)

C=C(C=O)NC=O  0
O=C/N=C1\CC1O  199
O/C=N\C1=CC1O  218

CC1=CCC(CO)CN1  0
C/C=C/CC(C=N)CO  64
C/C=C\CC(C=N)CO  78
C=CC(C)N/C=C/CO  102